Computed reactions and their energies (electronic energies, gas phase; products apart; closed-shell steps only; from a machine-learned potential, ±0.6 kcal/mol)

Reactions of CCB(C#N)NC

| product | reaction energy (kcal/mol) | kind |
|---|---|---|
| C=C.CNBC#N | +34.7 | loss of ethylene |
| CC.N#CB1CN1 | +55.7 | loss of ethane |
| CC/[B-](C#[NH+])=N\C | +66.2 | [1,4] hydrogen shift |
| CCB1NCC1=N | +36.4 |  |

* * *

Reactions of CO[SiH2][C@]1(C)C[C@@H]1C

| product | reaction energy (kcal/mol) | kind |
|---|---|---|
| CC/C=C(/C)[SiH2]OC | -5.2 |  |
| C=C(CCC)[SiH2]OC | -4.6 |  |
| C=C([SiH2]OC)C(C)C | -5.7 |  |
| C=O.C[C@H]1C[C@@]1(C)[SiH3] | +48.6 | loss of formaldehyde |
| C.C=C1CC1C.O=[SiH2] | +63.4 |  |

* * *

Reactions of CCC(C)([SiH2]C)N(O)CBr

| product | reaction energy (kcal/mol) | kind |
|---|---|---|
| CCC(C)(/N=C/Br)[SiH2]C.O | -23.0 | loss of water |
| C=C(CC)[SiH2]C.ONCBr | +18.9 |  |

* * *

Reactions of C/N=C(/N)CC(C)(Cl)CN

| product | reaction energy (kcal/mol) | kind |
|---|---|---|
| CNC(=N)CC(C)(Cl)CN | -3.2 | [1,3] hydrogen shift |
| C/N=C(/N)CC(CN)CCl | +6.8 |  |
| CC(C)(Cl)CN.CN=C=N | +22.6 |  |
| C/N=C(/N)CC(C)Cl.C=N | +26.9 |  |

* * *

Reactions of CP(C)(=O)C1CCCC1

| product | reaction energy (kcal/mol) | kind |
|---|---|---|
| C=P(C)(O)C1CCCC1 | +35.6 | [1,3] hydrogen shift |
| CP(C)(O)=C1CCCC1 | +41.0 | [1,3] hydrogen shift |
| C=CCCC=P(C)(C)O | +51.5 |  |
| C.C=[P+]([O-])C1CCCC1 | +43.3 | loss of methane |
| C[PH]1(C)OC2CCC1C2 | +48.4 |  |
| C[PH]1(C)OC2CCCC21 | +50.1 |  |

* * *

Reactions of OCS[C@@H]1C[C@@H](F)C1

| product | reaction energy (kcal/mol) | kind |
|---|---|---|
| C=O.F[C@@H]1C[C@@H](S)C1 | +19.1 | loss of formaldehyde |
| C=CF.C=CSCO | +23.4 | retro-[2+2] cycloaddition |
| F.OCSC1C=CC1 | +18.6 | loss of hydrogen fluoride |
| CC(F)/C=C/SCO | -5.0 |  |